Easiest reactions found, calculated (gas phase, no zero-point energy; reactants and products apart)

Start: C/C=C/CF.C=C(O)C=S
- C[C@H]1CC(O)=CS[C@@H]1CF: Ea = 0.79 ± 0.03 eV; ΔE = -1.51 ± 0.03 eV  ([4+2] cycloaddition)
- C=C(O)[C@H](S)[C@H](C)/C=C\F: Ea = 1.34 ± 0.03 eV; ΔE = -0.66 ± 0.03 eV  (addition)
- C[C@H](/C=C\F)[C@](C)(O)C=S: Ea = 1.56 ± 0.03 eV; ΔE = -0.72 ± 0.03 eV  (addition)
- C/C(=C/CF)S/C=C(\C)O: Ea = 1.76 ± 0.03 eV; ΔE = -0.81 ± 0.03 eV  (addition)

Start: C=CN(C)C(C)(C)C(=S)S
- CC1SC(=S)C(C)(C)N1C: Ea = 1.18 ± 0.03 eV; ΔE = -0.89 ± 0.03 eV
- C/N=C\CSC(S)=C(C)C: Ea = 1.75 ± 0.03 eV; ΔE = 0.16 ± 0.03 eV  ([3,3] sigmatropic shift)
- C/C=N/C.C=C(C)C(=S)S: Ea = 2.11 ± 0.03 eV; ΔE = 0.57 ± 0.03 eV
- C=C=NC.CC(C)=C(S)S: Ea = 2.69 ± 0.03 eV; ΔE = 1.29 ± 0.03 eV

Start: OC1(Br)C=CCC1
- Br.O=C1C=CCC1: Ea = 0.82 ± 0.02 eV; ΔE = 0.21 ± 0.02 eV  (loss of hydrogen bromide)
- Br.OC1=CC=CC1: Ea = 1.16 ± 0.02 eV; ΔE = 0.79 ± 0.02 eV  (loss of hydrogen bromide)
- Br.OC1=CCC=C1: Ea = 1.20 ± 0.02 eV; ΔE = 0.76 ± 0.02 eV  (loss of hydrogen bromide)
- O[C@H]1C=CC[C@H]1Br: Ea = 2.61 ± 0.02 eV; ΔE = 0.18 ± 0.02 eV
- BrC1=CC=CC1.O: Ea = 3.01 ± 0.02 eV; ΔE = 0.62 ± 0.02 eV  (loss of water)
- BrC1=CCC=C1.O: Ea = 3.17 ± 0.02 eV; ΔE = 0.62 ± 0.02 eV  (loss of water)
- Br[C@]12CCC[C@H]1O2: Ea = 3.19 ± 0.02 eV; ΔE = 0.58 ± 0.02 eV

Start: C=C1COCN=C1O
- C=C1COCNC1=O: Ea = 1.60 ± 0.02 eV; ΔE = -0.29 ± 0.02 eV  ([1,3] hydrogen shift)
- C=C(C)/C(O)=N\C=O: Ea = 2.61 ± 0.02 eV; ΔE = -0.19 ± 0.02 eV
- C=CCOCN=C=O: Ea = 3.66 ± 0.02 eV; ΔE = 0.30 ± 0.02 eV
- C=C=C(O)N=C.C=O: Ea = 3.66 ± 0.02 eV; ΔE = 2.72 ± 0.02 eV  (retro-[4+2] cycloaddition)
- C=NC(O)C(=C)C=O: Ea = 3.67 ± 0.02 eV; ΔE = 0.67 ± 0.02 eV

Start: C=N/C(Cl)=C\F.Cc1nccn1O
- CC1=N[C@H]2[C@H](CN=C(Cl)[C@H]2F)N1O: Ea = 0.89 ± 0.04 eV; ΔE = -1.62 ± 0.04 eV  ([4+2] cycloaddition)
- C=N[C@]1(Cl)[C@H](F)[C@@H]2C=N[C@@]1(C)N2O: Ea = 0.89 ± 0.04 eV; ΔE = -0.74 ± 0.04 eV  ([4+2] cycloaddition)
- C=N/C(Cl)=C(\F)[C@H]1C=N[C@H](C)N1O: Ea = 2.29 ± 0.04 eV; ΔE = -0.11 ± 0.04 eV  (addition)

Start: S=C1C2CCSSN12
- S=C=NC1CCS1=S: Ea = 1.06 ± 0.02 eV; ΔE = -0.67 ± 0.03 eV
- S=C=NC1CCSS1: Ea = 1.27 ± 0.02 eV; ΔE = -1.74 ± 0.02 eV
- S=NC1CCSC1=S: Ea = 1.39 ± 0.03 eV; ΔE = -0.27 ± 0.09 eV